Calculated relative energies of isomers, kcal/mol (gas phase, no zero-point energy; best shapes found; machine-learned potential, ±0.6 kcal/mol)

CC(=S)C1(C)CCCO1  0.0
CC(=S)C1CCCOC1  0.7
C=C(CCCO)C(C)=S  10.5
CC1=C(C)SOCCC1  12.3
C=C(S)C(=C)CCCO  15.5

COCC=C=N/N=C(/C)ON  0.0
C/C=N\N=C=C(COC)ON  10.0
COCC#C/N=N\C(C)ON  22.7